Calculated start, saddle point and product (gas phase, electronic energies; machine-learned potential, ±0.5 kcal/mol)

COC1=NCOC1 → CN1COCC1=O ([1,3] shift of a group)

14
reactant, positions in Å
C -2.3 -0.7 -0.0
O -1.4 0.5 0.2
C -0.1 0.2 0.1
N 0.4 -0.9 -0.2
C 1.8 -0.6 -0.2
O 2.1 0.8 0.2
C 0.8 1.4 0.3
H -3.3 -0.3 0.0
H -2.0 -1.4 0.7
H -2.0 -1.1 -1.0
H 2.3 -0.8 -1.2
H 2.4 -1.3 0.5
H 0.7 2.2 -0.4
H 0.7 1.8 1.3

14
transition state, 63 kcal/mol above the reactant
C -1.9 -1.3 -0.2
O -1.6 0.8 0.3
C -0.4 0.6 0.2
N 0.1 -0.5 -0.1
C 1.6 -0.5 -0.2
O 1.9 0.9 0.2
C 0.7 1.6 0.4
H -2.8 -0.9 -0.1
H -1.6 -2.0 0.6
H -1.6 -1.7 -1.2
H 1.9 -0.7 -1.2
H 2.0 -1.2 0.5
H 0.7 2.4 -0.4
H 0.7 2.1 1.4

14
product, -15 kcal/mol relative to the reactant
C -1.1 -1.5 -0.3
O -1.9 1.2 0.4
C -0.7 0.8 0.3
N -0.2 -0.4 -0.0
C 1.2 -0.4 -0.1
O 1.6 0.9 0.2
C 0.5 1.7 0.4
H -2.1 -1.2 -0.2
H -0.9 -2.3 0.5
H -0.9 -2.0 -1.3
H 1.5 -0.7 -1.1
H 1.6 -1.2 0.6
H 0.5 2.5 -0.3
H 0.5 2.2 1.4

Changing bonds at start, saddle and product (Å; atoms numbered as listed): C1–O2 1.43, 2.18, 2.90; C1–N4 2.69, 2.14, 1.44